Lowest calculated barriers found (gas phase, electronic energies; reactants and products apart; closed-shell steps only; machine-learned potential, ±0.8 kcal/mol)

Reactions of C=[N+](C)[O-].CS(=O)C1=CCC1

| product | barrier (kcal/mol) | reaction energy (kcal/mol) |
|---|---|---|
| CN1CC2(S(C)=O)CCC2O1 | 6.2 | -40.9 |
| CN(O)CC1CC=C1S(C)=O | 42.6 | -28.3 |

Reactions of CCC(C)(SC)C(=O)S

| product | barrier (kcal/mol) | reaction energy (kcal/mol) |
|---|---|---|
| CCC(C)(SC)C(O)=S | 33.9 | 3.2 |
| CCC(C)([SH+]C)C(=O)[S-] | 35.6 | 33.0 |
| CCC(C)SC.O=C=S | 77.3 | -5.6 |
| CSCC(C)(C)C(=O)S | 97.7 | -0.1 |

Reactions of C=P(C)(C)C.COC(=O)C1=CCC1

| product | barrier (kcal/mol) | reaction energy (kcal/mol) |
|---|---|---|
| COC(=O)C12CCC1P(C)(C)(C)C2 | 23.6 | -13.9 |

Reactions of C=NC(=S)C1=C(C)C1

| product | barrier (kcal/mol) | reaction energy (kcal/mol) |
|---|---|---|
| C=N/C(S)=C1\CC1=C | 34.7 | 5.3 |
| C[C@]12CN=C3S[C@@]31C2 | 47.2 | 11.3 |
| C#[N+]/C([S-])=C1/CC1C | 50.1 | 27.5 |
| C=N/C(S)=C1/CC1=C | 50.9 | 5.5 |

Reactions of C#[N+][O-].C=C(C)C1=CCC1

| product | barrier (kcal/mol) | reaction energy (kcal/mol) |
|---|---|---|
| C=C(C)[C@]12CC[C@H]1C=NO2 | 13.3 | -47.6 |
| C=C(C)C1=CCC1/C=N\O | 51.6 | -34.9 |

Reactions of C#[N+][O-].C1=C(c2ccncc2)CC1

| product | barrier (kcal/mol) | reaction energy (kcal/mol) |
|---|---|---|
| C1=NO[C@H]2CC[C@@]12c1ccncc1 | 13.1 | -47.6 |

Reactions of Fc1ncccc1Cc1ccccc1

| product | barrier (kcal/mol) | reaction energy (kcal/mol) |
|---|---|---|
| FC1=NC=CC/C1=C\c1ccccc1 | 98.6 | 25.8 |
| FC1N=CC=C/C1=C\c1ccccc1 | 100.2 | 30.8 |
| Fc1nccc2c1CC1=CC2C=CC1 | 104.3 | 62.4 |

Reactions of Oc1ncccc1C1CCC1

| product | barrier (kcal/mol) | reaction energy (kcal/mol) |
|---|---|---|
| O=c1[nH]cccc1C1CCC1 | 37.1 | -0.6 |
| CCC/C=C1\C=CC=NC1=O | 60.1 | 13.5 |
| C=CCCc1cccnc1O | 70.4 | -3.4 |
| O=C1N=CC=CC1C1CCC1 | 78.9 | 26.0 |